[4+2] cycloaddition: 10 computed examples (gas phase, no zero-point energy; relative to separate molecules; machine-learned potential, ±4 kJ/mol)

(barrier, reaction energy; kJ/mol)
- C=C(CC)CF.C=C=NC(=O)Br → C=C1CC(CC)(CF)OC(Br)=N1: 66, -162
- C=CN=N.N#COC(=N)S → N=C(S)OC1=NCC=NN1: 73, -211
- C/N=C/CN=O.S=C/N=C\Br → C/N=C/CN1OC(Br)N=CS1: 74, -109
- C=CC1=NC1C.Cc1cncs1 → C=C[C@]12[C@H](C)N1[C@H]1N=C[C@]2(C)S1: 107, -18
- C=NC1=C(O)C1.OCOC(O)=S → OCO[C@]1(O)SCN=C2C[C@]21O: 113, -96
- N=C1CCSS1.O=C=C=C=S → O=C1C#CSC2(CCSS2)N1: 114, +88
- C=C1OC1S.O=C(Cl)/N=C/Cl → S[C@H]1O[C@@]12COC(Cl)=N[C@@H]2Cl: 126, -125
- N#CC(N)Br.OC#C/C=C\O → N[C@H](Br)C1=NC(O)=C=C[C@@H]1O: 129, -33
- C=C=C1C=CN1.C=CC(N)=C=O → C=C[C@]1(N)C(=C)C2=C[C@@H](N2)C1=O: 140, -90
- C/C(S)=N/C#N.O=CC1=C(Br)C1 → C[C@]1(S)N=C=N[C@H](C2=C(Br)C2)O1: 157, +119